Lowest calculated barriers found (gas phase, electronic energies; reactants and products apart; closed-shell steps only; from a machine-learned potential)

Start: NNC1=C=C(O)CPC1
* C=C(C#CO)NN.C=P, ΔE +53.8 ± 0.7 kcal/mol, Ea = 59.4 ± 0.7 kcal/mol  (retro-[4+2] cycloaddition)
* NNC1=CC2(O)CP2C1, ΔE -20.2 ± 0.6 kcal/mol, Ea = 60.9 ± 0.6 kcal/mol
* NNC12C=C(O)CP1C2, ΔE -21.2 ± 0.6 kcal/mol, Ea = 61.0 ± 0.6 kcal/mol

* * *

Start: B/C=C(\CO)C(=C)Cl
* BC1CC(Cl)=C1CO, ΔE +8.4 ± 0.6 kcal/mol, Ea = 41.6 ± 0.6 kcal/mol  (ring closure (ring of 4))
* C=C(Cl)C1(CO)BC1, ΔE +13.2 ± 0.6 kcal/mol, Ea = 51.3 ± 0.6 kcal/mol
* OCC1=C(Cl)CBC1, ΔE -18.6 ± 0.6 kcal/mol, Ea = 59.7 ± 0.6 kcal/mol
* B=C/C(CO)=C(\C)Cl, ΔE +13.4 ± 0.6 kcal/mol, Ea = 66.8 ± 0.6 kcal/mol  ([1,5] hydrogen shift)

* * *

Start: CC(O)C#N.FC[C@H]1C[C@H]1S
* C[C@@H](O)C(=N)S[C@@H]1C[C@@H]1CF, ΔE -11.9 ± 0.8 kcal/mol, Ea = 49.5 ± 0.8 kcal/mol  (addition)
* C[C@@H](O)[C]NS[C@@H]1C[C@@H]1CF, ΔE +39.6 ± 0.8 kcal/mol, Ea = 58.6 ± 0.8 kcal/mol  (addition)

* * *

Start: C[C@H]1OCN2C[C@H]1CN2C
* CNC[C@@H]1CN=CO[C@@H]1C, ΔE -18.7 ± 0.7 kcal/mol, Ea = 65.8 ± 2.1 kcal/mol
* C=CC1CN(C)N(CO)C1, ΔE +12.9 ± 0.7 kcal/mol, Ea = 68.5 ± 0.7 kcal/mol
* C=NC[C@@H]1CNCO[C@@H]1C, ΔE -10.8 ± 0.7 kcal/mol, Ea = 72.0 ± 0.7 kcal/mol

* * *

Start: CCCN(S)CO
* C=O.CCCNS, ΔE +18.2 ± 0.5 kcal/mol, Ea = 45.2 ± 0.5 kcal/mol  (loss of formaldehyde)

* * *

Start: N[C@H]1CS[C@H]1C#CBr
* N=CCSC=C=CBr, ΔE -6.2 ± 0.6 kcal/mol, Ea = 34.7 ± 0.6 kcal/mol
* NC(C=S)C=C=CBr, ΔE -1.9 ± 0.6 kcal/mol, Ea = 70.7 ± 2.1 kcal/mol